[4+2] cycloaddition, calculated (gas phase, electronic energies; relative to separate molecules; closed-shell steps only; machine-learned potential)

(barrier, reaction energy; kcal/mol)
CON1CC1=S.CS/N=C/N=O → CON1CC12ON=CN(SC)S2: 16.9 ± 2.2, -34.5 ± 2.2
C=CC(=C)S.N=C1C(N)=C1Br → N=C1[C@]2(Br)CC(S)=CC[C@]12N: 22.8 ± 0.8, -46.0 ± 0.8
CC(C)c1cocn1.N=C=C=CN=N → CC(C)C1=COC2NN=CC(=C=N)N12: 26.3 ± 1.0, -29.3 ± 1.0
C1=C2NOC2=CS1.CSC(Br)=C=S → CS[C@@]1(Br)C(=S)[C@@H]2S[C@H]1C1=C2NO1: 30.1 ± 0.9, -12.3 ± 0.9
C#CC(C)(F)Br.CC(C)=NC#N → CC(F)(Br)C1=CN=C=NC1(C)C: 34.2 ± 0.8, -10.2 ± 0.8
CC(S)C(=O)O.CC1=CNC1=S → CC1=C2N[C@@H]1[C@@](O)([C@H](C)S)OS2: 60.0 ± 0.8, 49.3 ± 0.9